Easiest calculated reactions found for COC1=CC1, by partner (gas phase, no zero-point energy; reactants and products apart; closed-shell steps only; from a machine-learned potential)

- methanol → COC1(OC)CC1 (barrier 1.64 ± 0.01 eV, reaction energy -2.00 ± 0.01 eV)
- hydrogen chloride → COC1(Cl)CC1 (barrier 0.61 ± 0.02 eV, reaction energy -1.86 ± 0.02 eV)
- pyridine → CO[C@]12C[C@H]1[C@@H]1C=C[C@H]2C=N1 (barrier 0.98 ± 0.03 eV, reaction energy -1.09 ± 0.03 eV)
- nitrone → C=C(C=O)OC.C=NC (barrier 1.19 ± 0.03 eV, reaction energy -3.29 ± 0.03 eV)
- methylborane → CB/C=C(\C)OC (barrier 0.66 ± 0.02 eV, reaction energy -3.47 ± 0.02 eV)
- trimethylamine → CN(C)CC1=CC1.CO (barrier 4.06 ± 0.03 eV, reaction energy -0.30 ± 0.03 eV)
- imidazole → CO[C@]12C[C@H]1[C@@H]1N=C[C@H]2N1 (barrier 0.89 ± 0.03 eV, reaction energy -1.10 ± 0.03 eV)
- borane → B/C=C(\C)OC (barrier 0.37 ± 0.02 eV, reaction energy -3.55 ± 0.02 eV)
- phosphaethene → COC1=CC1PC (barrier 0.52 ± 0.03 eV, reaction energy -1.29 ± 0.02 eV)
- isoprene → CO[C@]12CC=C(C)C[C@H]1C2 (barrier 0.74 ± 0.02 eV, reaction energy -3.00 ± 0.02 eV)
- methanethiol → COC1(SC)CC1 (barrier 1.37 ± 0.02 eV, reaction energy -2.15 ± 0.02 eV)
- hydrogen sulfide → [CH2-]/C(=C/[SH2+])OC (barrier 1.30 ± 0.02 eV, reaction energy 0.03 ± 0.02 eV)